Calculated reaction energies (gas phase, no zero-point energy; products apart; from a machine-learned potential, ±3 kJ/mol)

CC(N(C)O)=[C:1]=C[O:2][Cl:3]>>C/C(N(C)O)=[C:1](\C=[O:2])[Cl:3]
broken O2–Cl3; formed C1–Cl3
ΔE -263 kJ/mol

CC(N(C)O)=[C:1]=C[O:2][Cl:3]>>C/C(N(C)O)=[C:1](/C=[O:2])[Cl:3]
broken O2–Cl3; formed C1–Cl3
ΔE -260 kJ/mol

C[C:1](=C=[CH:2]OCl)[N:3](O)[CH3:4]>>C[C:1]#C[CH2:2]OCl.O[N:3]=[CH2:4]
broken C1–N3, C4–H5; formed C2–H5
ΔE 50 kJ/mol